Computed barriers and reaction energies (gas phase, electronic energies; reactants and products apart; closed-shell steps only)

C[C@@H]1[O:1][C@:2]2(F)C[C@H:3]1[SiH2:4]2 → C[C@@H]1[O:1][SiH2:4][C@:2]2(F)C[C@H:3]12 (rearrangement): broken O1-C2, C3-Si4; formed O1-Si4, C2-C3; barrier 196 ± 2 kJ/mol, ΔE = 12 ± 2 kJ/mol

C[C@H:1]1[C@H]2C[C@@:3](F)([O:2]1)[SiH2:4]2 → C[C@H:1]1[C@@H](C[C:3](F)=[O:2])[SiH2:4]1 (rearrangement): broken C1-O2, C3-Si4; formed C1-Si4; barrier 228 ± 2 kJ/mol, ΔE = -59 ± 2 kJ/mol

C[C@H]1[C@H]2C[C@@](F)([O:1]1)[SiH2:2]2 → C[C@H]1[C@H]2C[C@@](F)([OH+:1]1)[SiH-:2]2 (hydrogen shift): broken Si2-H3; formed O1-H3; barrier 258 ± 2 kJ/mol, ΔE = 223 ± 2 kJ/mol

C[C@H]1[C@@H]2[SiH2][C@:2](F)([O:1]1)[CH2:3]2 → C[C@@H]([C@@H]1[SiH2][C:2](F)=[CH:3]1)[OH:1] (rearrangement): broken O1-C2, C3-H4; formed O1-H4; barrier 301 ± 2 kJ/mol, ΔE = -4 ± 2 kJ/mol

C[C@@H]1O[C@:1]2([F:2])C[C@H:3]1[SiH2:4]2 → C[C@@H]1O[C@:1]2([SiH2:4][F:2])C[C@H:3]12 (rearrangement): broken C1-F2, C3-Si4; formed C1-C3, F2-Si4; barrier 313 ± 2 kJ/mol, ΔE = -118 ± 2 kJ/mol

C[C@@H]1O[C@:1]2(F)[CH2:2][C@H]1[SiH2:3]2 → C[C@@H]1O[C:1](F)=[SiH:3][C@@H]1[CH3:2] (rearrangement): broken C1-C2, Si3-H4; formed C2-H4; barrier 337 ± 2 kJ/mol, ΔE = 35 ± 2 kJ/mol

---

O=C(C=S)[C:4]#[CH:3].S=C1C2=NN(O2)C(=[S:2])[CH2:1]1 → O=C(C=S)/[CH:4]=[CH:3]/[S:2]C1=[CH:1]C(=S)C2=NN1O2 (addition): broken C1-H5; formed S2-C3, H5-C4; barrier 84 ± 5 kJ/mol, ΔE = -143 ± 4 kJ/mol

S=C1C[C:1](=[S:2])N2N=C1O2.S=CC(C#[CH:3])=[O:4] → S=CC1=C=[CH:3][C:1]2(CC(=S)C3=NN2O3)[S:2][O:4]1 ([4+2] cycloaddition): formed C1-C3, S2-O4; barrier 120 ± 4 kJ/mol, ΔE = 1 ± 4 kJ/mol

---

CON(C)[CH:1]1[O:2][CH2:3][N:4]1N → CON(C)/[CH:1]=[N:4]/N.[O:2]=[CH2:3] (retro-[2+2] cycloaddition): broken C1-O2, C3-N4; barrier 130 ± 3 kJ/mol, ΔE = 8 ± 3 kJ/mol

CON(C)[CH:1]1[O:2][CH2:3][N:4]1N → CON(C)[CH:1]=[O:2].N[N:4]=[CH2:3] (retro-[2+2] cycloaddition): broken C1-N4, O2-C3; barrier 159 ± 3 kJ/mol, ΔE = -55 ± 3 kJ/mol

---

COC[CH2:1]OC.ON1C[CH2:2][O:3]C1 → COC[CH:1](OC)[O:3]CN(O)C[CH3:2] (two become one): broken C1-H4, C2-O3; formed C1-O3, H4-C2; barrier 365 ± 4 kJ/mol, ΔE = -65 ± 4 kJ/mol

---

COC1=N[CH2:1][CH2:2][N:3](C)[NH:4]1 → COC(N=[CH2:1])=[NH:4].C[N:3]=[CH2:2] (retro-[4+2] cycloaddition): broken C1-C2, N3-N4; barrier 194 ± 3 kJ/mol, ΔE = 72 ± 3 kJ/mol

COC1=[N:1]CC[N:2]([CH3:3])[NH:4]1 → COC([NH:1]CC[N:2]=[CH2:3])=[NH:4] (rearrangement): broken N2-N4, C3-H5; formed N1-H5; barrier 228 ± 3 kJ/mol, ΔE = -48 ± 3 kJ/mol

COC1=[N:1]C[CH2:2][N:3](C)[NH:4]1 → COC([NH:1]C/[CH:2]=[N:3]/C)=[NH:4] (rearrangement): broken C2-H5, N3-N4; formed N1-H5; barrier 310 ± 3 kJ/mol, ΔE = -59 ± 3 kJ/mol

COC1=N[CH2:1][CH2:2][N:3](C)N1 → CO/C(=N/[CH:1]=[CH2:2])N[NH:3]C (rearrangement): broken C1-H4, C2-N3; formed N3-H4; barrier 327 ± 9 kJ/mol, ΔE = 73 ± 3 kJ/mol

---

S=C=NC1=C[CH2:1][O:2][CH2:3][PH:4]1 → S=C=NC(C=[CH2:1])=[PH:4].[O:2]=[CH2:3] (retro-[4+2] cycloaddition): broken C1-O2, C3-P4; barrier 176 ± 3 kJ/mol, ΔE = 114 ± 3 kJ/mol

S=C=NC1=CC[O:1][CH2:2][PH:3]1 → S=C=N/C(=C/C[OH:1])[P:3]=[CH2:2] (rearrangement): broken O1-C2, P3-H4; formed O1-H4; barrier 218 ± 3 kJ/mol, ΔE = 36 ± 3 kJ/mol

C1=[C:3](N=[C:2]=[S:1])PCO[CH2:4]1 → C1=[CH:4]OCP[C:3]12N=[C:2]2[SH:1] (rearrangement): broken C4-H5; formed S1-H5, C2-C3; barrier 297 ± 3 kJ/mol, ΔE = 133 ± 3 kJ/mol

S=C=NC1=[CH:1]COC[PH:2]1 → S=C=NC1=[P:2]COC[CH2:1]1 ([1,3] hydrogen shift): broken P2-H3; formed C1-H3; barrier 313 ± 9 kJ/mol, ΔE = -7 ± 3 kJ/mol

---

CC/C(C)=C/C[CH:1]1[CH2:2][CH2:3][O:4]1 → CC/C(C)=C/C[CH:1]=[CH2:2].[CH2:3]=[O:4] (retro-[2+2] cycloaddition): broken C1-O4, C2-C3; barrier 264 ± 2 kJ/mol, ΔE = 54 ± 2 kJ/mol

CC/C(C)=C/[CH2:1][CH:2]1CC[O:3]1 → CC/C(C)=C/[CH:1]=[CH:2]\CC[OH:3] (rearrangement): broken C1-H4, C2-O3; formed O3-H4; barrier 266 ± 2 kJ/mol, ΔE = -54 ± 2 kJ/mol

CC/C(C)=C/C[CH:1]1[CH2:2][CH2:3][O:4]1 → CC/C(C)=C/C[CH:1]=[O:4].[CH2:2]=[CH2:3] (retro-[2+2] cycloaddition): broken C1-C2, C3-O4; barrier 271 ± 2 kJ/mol, ΔE = 29 ± 2 kJ/mol

CC/C(C)=C/C[CH:1]1[CH2:2]C[O:3]1 → CC/C(C)=C/C/[CH:1]=[CH:2]/C[OH:3] (rearrangement): broken C1-O3, C2-H4; formed O3-H4; barrier 368 ± 2 kJ/mol, ΔE = -31 ± 2 kJ/mol

---

CC(C)[CH:3]=[NH:4].CC[C:1]1=N[CH:2]1C → CC[C@@:1]1([C@@H:3](C(C)C)[NH2:4])N=[C:2]1C (addition): broken C2-H5; formed C1-C3, H5-N4; barrier 169 ± 4 kJ/mol, ΔE = -93 ± 3 kJ/mol